[R]CN=C=O with hydrogen sulfide (addition): computed barriers against R (gas phase, electronic energies; relative to separate molecules; lowest routes found; ±0.6 kcal/mol)

R = methyl: CCN=C=O.S → CCNC(=O)S

| R | barrier (kcal/mol) | reaction energy (kcal/mol) |
|---|---|---|
| trimethylsilyl | 32 | -18 |
| mercapto | 34 | -19 |
| isopropyl | 34 | -17 |
| trifluoromethyl | 34 | -18 |
| methyl | 34 | -17 |
| fluoro | 34 | -19 |
| 4-(trifluoromethyl)phenyl | 34 | -18 |
| 4-aminophenyl | 34 | -17 |
| cyclopropyl | 34 | -17 |
| 4-methylphenyl | 34 | -17 |
| oxiranyl | 35 | -17 |
| carboxy | 35 | -18 |
| methoxymethyl | 37 | -14 |